Calculated reactions (gas phase, no zero-point energy; relative to separate molecules; ±0.8 kcal/mol)

reactant: [CH2:3]=[PH:4].c1c[cH:2]cc[c:1]1C1CO1
product: C1=C[C@@H:2]2C=C[C@@:1]1([C@H]1CO1)[CH2:3][PH:4]2
bonds: formed C1–C3, C2–P4
barrier: 18.6 kcal/mol

reactant: [CH2:3]=[PH:4].c1cc[cH:2]c([CH:1]2CO2)c1
product: C1=C/C(=[C:1]2/CO2)[CH:2]([PH:4][CH3:3])C=C1
bonds: broken C1–H5; formed C2–P4, H5–C3
barrier: 35.2 kcal/mol

reactant: C=[PH:3].c1c[cH:2]cc[c:1]1C1CO1
product: C=[P:3][C:1]1(C2CO2)C=C[CH2:2]C=C1
bonds: broken P3–H4; formed C1–P3, C2–H4
barrier: 46.3 kcal/mol